Reactions found by calculation (electronic energies, gas phase; reactants and products apart; closed-shell steps only)

reactant: COC(O)(C[CH2:1][C:2](=O)[OH:3])C(C)(C)C
product: COC(O)(C[CH3:1])C(C)(C)C.O=[C:2]=[O:3]
bonds: broken C1-C2, O3-H4; formed C1-H4
barrier: 76 ± 1 kcal/mol
reaction energy: -5 ± 1 kcal/mol

reactant: CO[C:1](C(C)(C)C)([OH:2])[CH2:3]CC(=O)O
product: CO[C:1](C(C)(C)C)=[O:2].O=C(O)C[CH3:3]
bonds: broken C1-C3, O2-H4; formed C3-H4
barrier: 77 ± 1 kcal/mol
reaction energy: -7 ± 1 kcal/mol

reactant: CO[C:1](CCC(=O)O)([OH:2])[C:3](C)(C)C
product: CO[C:1](CCC(=O)O)=[O:2].C[CH:3](C)C
bonds: broken C1-C3, O2-H4; formed C3-H4
barrier: 79 ± 1 kcal/mol
reaction energy: -7 ± 1 kcal/mol

reactant: COC(O)(C[CH2:1][C:2](=O)[OH:3])C(C)(C)C
product: COC(O)(C[CH:1]=[C:2]=O)C(C)(C)C.[OH2:3]
bonds: broken C1-H4, C2-O3; formed O3-H4
barrier: 81 ± 1 kcal/mol
reaction energy: 36 ± 1 kcal/mol

* * *

reactant: CC(C)[C@@H](F)[CH2:3][C@H:1](C)[OH:2]
product: CC(C)C(F)/[CH:3]=[CH:1]/C.[OH2:2]
bonds: broken C1-O2, C3-H4; formed O2-H4
barrier: 71 ± 1 kcal/mol
reaction energy: 15 ± 1 kcal/mol

reactant: CC(C)[C@H:2]([CH2:1][C@H](C)O)[F:3]
product: CC(C)[CH2:2][C@@H:1]([C@H](C)O)[F:3]
bonds: broken C1-H4, C2-F3; formed C1-F3, C2-H4
barrier: 73 ± 1 kcal/mol
reaction energy: 1 ± 1 kcal/mol

reactant: CC(C)[C@@H](F)[CH2:3][C@H:1](C)[OH:2]
product: CC(C)C(F)[CH3:3].C[CH:1]=[O:2]
bonds: broken C1-C3, O2-H4; formed C3-H4
barrier: 93 ± 1 kcal/mol
reaction energy: 14 ± 1 kcal/mol

reactant: CC(C)[C@@H](F)C[C@H:2]([CH3:1])[OH:3]
product: CC(C)C(F)C[CH:2]=[O:3].[CH4:1]
bonds: broken C1-C2, O3-H4; formed C1-H4
barrier: 95 ± 1 kcal/mol
reaction energy: 14 ± 1 kcal/mol

reactant: CC(C)[C@@H](F)[CH2:3][C@@H:2](O)[CH3:1]
product: CC(C)C(F)/[CH:3]=[CH:2]/O.[CH4:1]
bonds: broken C1-C2, C3-H4; formed C1-H4
barrier: 114 ± 1 kcal/mol
reaction energy: 22 ± 1 kcal/mol

* * *

reactant: CO[C:1](C(F)F)([OH:2])[CH2:3][N+](=O)[O-:4]
product: CO[C:1](C(F)F)=[O:2].[O-][N+](=[CH2:3])[OH:4]
bonds: broken C1-C3, O2-H5; formed O4-H5
barrier: 41 ± 1 kcal/mol
reaction energy: 19 ± 1 kcal/mol

reactant: C[O:3][C:1](C[N+:4](=O)[O-:5])(C(F)F)[OH:2]
product: C[O:3][N+:4]([O-])(C[C:1](C(F)F)=[O:2])[OH:5]
bonds: broken C1-O3, O2-H6; formed O3-N4, O5-H6
barrier: 59 ± 1 kcal/mol
reaction energy: 49 ± 1 kcal/mol

reactant: COC(O)(C(F)F)[CH2:1][N+:2]([O-])=[O:3]
product: COC(O)(C(F)F)[CH2:1][O:3][N:2]=O
bonds: broken C1-N2; formed C1-O3
barrier: 69 ± 1 kcal/mol
reaction energy: 3 ± 1 kcal/mol

reactant: COC(O)(C(F)F)[CH2:1][N+](=O)[O-:2]
product: COC(O)(C(F)F)/[CH:1]=[N+](/[O-])[OH:2]
bonds: broken C1-H3; formed O2-H3
barrier: 69 ± 1 kcal/mol
reaction energy: 20 ± 1 kcal/mol

reactant: OC(C[N+](=[O:2])[O-:3])(O[CH3:1])C(F)F
product: OC1(C(F)F)CN([OH:3])[O:2][CH2:1]O1
bonds: broken C1-H4; formed C1-O2, O3-H4
barrier: 75 ± 2 kcal/mol
reaction energy: 5 ± 1 kcal/mol

reactant: C[O:2][C:1](O)(C(F)F)[CH2:3][N+:4](=O)[O-:5]
product: C[O:2][CH2:3][C:1](O)(C(F)F)[O:5][N:4]=O
bonds: broken C1-O2, C3-N4; formed C1-O5, O2-C3
barrier: 76 ± 1 kcal/mol
reaction energy: 8 ± 1 kcal/mol

* * *

reactant: CO[C:1](CC(F)F)([OH:2])[N+:3](=O)[O-:4]
product: CO[C:1](CC(F)F)=[O:2].O=[N:3][OH:4]
bonds: broken C1-N3, O2-H5; formed O4-H5
barrier: 15 ± 1 kcal/mol
reaction energy: -6 ± 1 kcal/mol

reactant: CO[C:1](O)([CH2:2]C(F)F)[N+:3](=O)[O-:4]
product: CO/[C:1](O)=[CH:2]/C(F)F.O=[N:3][OH:4]
bonds: broken C1-N3, C2-H5; formed O4-H5
barrier: 35 ± 1 kcal/mol
reaction energy: 18 ± 1 kcal/mol

reactant: CO[C:1](O)([CH2:2]C(F)F)[N+:3](=O)[O-:4]
product: CO/[C:1](O)=[CH:2]\C(F)F.O=[N:3][OH:4]
bonds: broken C1-N3, C2-H5; formed O4-H5
barrier: 39 ± 1 kcal/mol
reaction energy: 21 ± 1 kcal/mol

reactant: CO[C:1](CC(F)F)([OH:2])[N+:3](=O)[O-]
product: CO[C:1](CC(F)F)=[O:2].O=[NH+:3][O-]
bonds: broken C1-N3, O2-H4; formed N3-H4
barrier: 40 ± 1 kcal/mol
reaction energy: 2 ± 1 kcal/mol

reactant: OC(CC(F)F)(O[CH3:1])[N+](=[O:2])[O-:3]
product: OC1(CC(F)F)O[CH2:1][O:2]N1[OH:3]
bonds: broken C1-H4; formed C1-O2, O3-H4
barrier: 63 ± 1 kcal/mol
reaction energy: 4 ± 1 kcal/mol

reactant: O=[N+:4]([C:1](O)(CC(F)F)[O:2][CH3:3])[O-:5]
product: O=[N:4][O:5][CH3:3].O[C:1](CC(F)F)=[O:2]
bonds: broken C1-N4, O2-C3; formed C3-O5
barrier: 71 ± 1 kcal/mol
reaction energy: -6 ± 1 kcal/mol

* * *

reactant: C[C:5](SOS)=[CH2:4].N[CH:1](/N=[CH:3]/F)[Br:2]
product: C[C@@:5](SOS)([C@@H:3](F)/N=[CH:1]/N)[CH2:4][Br:2]
bonds: broken C1-Br2; formed Br2-C4, C3-C5
barrier: 29 ± 1 kcal/mol
reaction energy: -29 ± 1 kcal/mol

reactant: C=C(C)SO[SH:3].NC(Br)/[N:1]=[CH:2]/F
product: C=C(C)SO[S:3][C@H:2](F)[NH:1][C@H](N)Br
bonds: broken S3-H4; formed N1-H4, C2-S3
barrier: 32 ± 1 kcal/mol
reaction energy: -22 ± 1 kcal/mol

* * *

reactant: CC(C)(C)C[CH:2]([O:1]C)[OH:3]
product: CC(C)(C)C[CH:2]=[O:3].C[OH:1]
bonds: broken O1-C2, O3-H4; formed O1-H4
barrier: 45 ± 1 kcal/mol
reaction energy: 14 ± 1 kcal/mol

reactant: CO[CH:1]([OH:2])[CH2:3]C(C)(C)C
product: CO/[CH:1]=[CH:3]/C(C)(C)C.[OH2:2]
bonds: broken C1-O2, C3-H4; formed O2-H4
barrier: 66 ± 1 kcal/mol
reaction energy: 19 ± 1 kcal/mol

reactant: CO[CH:1]([OH:2])[CH2:3]C(C)(C)C
product: CC(C)(C)[CH3:3].CO[CH:1]=[O:2]
bonds: broken C1-C3, O2-H4; formed C3-H4
barrier: 86 ± 1 kcal/mol
reaction energy: -2 ± 1 kcal/mol

reactant: CC(C)(C)C[CH:1](O)[O:2][CH3:3]
product: CC(C)(C)C[C:1](O)=[O:2].[CH4:3]
bonds: broken C1-H4, O2-C3; formed C3-H4
barrier: 88 ± 2 kcal/mol
reaction energy: -20 ± 1 kcal/mol

* * *

reactant: C[C:1](C(=O)O)([OH:2])[O:3]C
product: C[C:1](C(=O)O)=[O:2].C[OH:3]
bonds: broken C1-O3, O2-H4; formed O3-H4
barrier: 48 ± 1 kcal/mol
reaction energy: 13 ± 1 kcal/mol

reactant: CO[C:1](C)([OH:2])[C:3](=O)[OH:4]
product: CO[C:1](C)=[O:2].[O+]#[C-:3].[OH2:4]
bonds: broken C1-C3, O2-H5, C3-O4; formed O4-H5
barrier: 50 ± 1 kcal/mol
reaction energy: 9 ± 1 kcal/mol

reactant: COC(C)([OH:1])[C:2](O)=[O:3]
product: COC1(C)[O:1][C:2]1(O)[OH:3]
bonds: broken O1-H4; formed O1-C2, O3-H4
barrier: 52 ± 1 kcal/mol
reaction energy: 29 ± 1 kcal/mol

reactant: C[C:1](O)(C(O)=[O:4])[O:2][CH3:3]
product: C[C:1](O)=C(O)[OH:4].[O:2]=[CH2:3]
bonds: broken C1-O2, C3-H5; formed O4-H5
barrier: 68 ± 1 kcal/mol
reaction energy: 42 ± 1 kcal/mol

reactant: CO[C:1](C)(O)[C:2](=O)[OH:3]
product: CO[CH:1](C)O.O=[C:2]=[O:3]
bonds: broken C1-C2, O3-H4; formed C1-H4
barrier: 83 ± 1 kcal/mol
reaction energy: -6 ± 1 kcal/mol

reactant: CO[C:1](C(=O)O)([OH:2])[CH3:3]
product: CO[C:1](C(=O)O)=[O:2].[CH4:3]
bonds: broken C1-C3, O2-H4; formed C3-H4
barrier: 88 ± 1 kcal/mol
reaction energy: 2 ± 1 kcal/mol

* * *

reactant: C=CC[C:1](c1ccccc1)([OH:2])[O:3]C
product: C=CC[C:1](c1ccccc1)=[O:2].C[OH:3]
bonds: broken C1-O3, O2-H4; formed O3-H4
barrier: 45 ± 1 kcal/mol
reaction energy: 12 ± 1 kcal/mol

reactant: C=CC[C:1](O)(c1cccc[cH:4]1)[O:2][CH3:3]
product: C=CC/[C:1](O)=C1/C=CC=C[CH2:4]1.[O:2]=[CH2:3]
bonds: broken C1-O2, C3-H5; formed C4-H5
barrier: 68 ± 1 kcal/mol
reaction energy: 48 ± 1 kcal/mol

reactant: COC(O)(C[CH:3]=[CH2:4])c1c[cH:1]cc[cH:2]1
product: CO[C@]1(O)C[C@@H:3]2[C@H:1]3C=C[C@H:2](C1=C3)[CH2:4]2
bonds: formed C1-C3, C2-C4
barrier: 75 ± 1 kcal/mol
reaction energy: 61 ± 1 kcal/mol

* * *

reactant: C=C=C=[C:1]1C(Cl)=C[N:4](N)[CH2:3][S:2]1
product: C=C=C=[C:1]=C(Cl)/C=[N:4]/N.[S:2]=[CH2:3]
bonds: broken C1-S2, C3-N4
barrier: 57 ± 1 kcal/mol
reaction energy: 47 ± 1 kcal/mol

reactant: C=C=C=C1SCN([NH2:1])[CH:2]=C1Cl
product: C=C=C=C1SCN([NH3+:1])[C-:2]=C1Cl
bonds: broken C2-H3; formed N1-H3
barrier: 68 ± 1 kcal/mol
reaction energy: 67 ± 1 kcal/mol

* * *

reactant: CC12C[C:1]1=C2N(N)[SH:2]
product: C[C@@]12C[C@@H:1]1/C2=[N+](/N)[S-:2]
bonds: broken S2-H3; formed C1-H3
barrier: 11 ± 1 kcal/mol
reaction energy: -23 ± 1 kcal/mol

reactant: C[C:1]12C(N(N)S)=C1[CH2:2]2
product: C[C:1]1=C(N(N)S)C1=[CH2:2]
bonds: broken C1-C2
barrier: 38 ± 1 kcal/mol
reaction energy: -18 ± 1 kcal/mol

reactant: C[C:1]12C(N(N)S)=[C:3]1[CH2:2]2
product: C[C:1]1=[CH:2][CH:3]=C1N(N)S
bonds: broken C1-C3, C2-H4; formed C3-H4
barrier: 53 ± 1 kcal/mol
reaction energy: -10 ± 1 kcal/mol

* * *

reactant: C=C=C(O/[N:3]=C(/C)[NH2:4])[N:1]=[CH2:2]
product: C=C=C1O[N:3](C(C)=[NH:4])[CH2:2][NH:1]1
bonds: broken N4-H5; formed N1-H5, C2-N3
barrier: 43 ± 1 kcal/mol
reaction energy: 1 ± 1 kcal/mol

reactant: C=N[C:2](O/[N:3]=C(/C)[NH2:4])=[C:1]=C
product: C=N[C:2]1([CH:1]=C)O[N:3]1C(C)=[NH:4]
bonds: broken N4-H5; formed C1-H5, C2-N3
barrier: 43 ± 1 kcal/mol
reaction energy: -3 ± 1 kcal/mol

reactant: C=N[C:2](=C=[CH2:1])[O:3]/N=[C:4](/C)N
product: C=N[C:2]#C[CH2:1][C:4](C)(N)N=[O:3]
bonds: broken C2-O3; formed C1-C4
barrier: 43 ± 1 kcal/mol
reaction energy: 15 ± 1 kcal/mol

reactant: C=C=[C:1](N=[CH2:2])[O:3]/N=[C:4](/C)N
product: C=C=[C:1]=N[CH2:2][C:4](C)(N)N=[O:3]
bonds: broken C1-O3; formed C2-C4
barrier: 48 ± 1 kcal/mol
reaction energy: 20 ± 1 kcal/mol

reactant: C/C(N)=N/O[C:2](=C=[CH2:1])[N:3]=[CH2:4]
product: C/C(N)=N/O[C:2]#C[CH3:1].[N:3]#[CH:4]
bonds: broken C2-N3, C4-H5; formed C1-H5
barrier: 48 ± 1 kcal/mol
reaction energy: 11 ± 1 kcal/mol

reactant: C=C=[C:1](N=C)[O:2]/N=C(/C)[NH2:3]
product: C=C=[CH:1]N=C.CC(N=[O:2])=[NH:3]
bonds: broken C1-O2, N3-H4; formed C1-H4
barrier: 71 ± 1 kcal/mol
reaction energy: 37 ± 2 kcal/mol

* * *

reactant: CC#C[C:1](OC)([OH:2])[CH2:3]S(C)=[O:4]
product: CC#C[C:1](OC)=[O:2].C[S+]([CH2-:3])[OH:4]
bonds: broken C1-C3, O2-H5; formed O4-H5
barrier: 46 ± 1 kcal/mol
reaction energy: 28 ± 1 kcal/mol

reactant: CC#C[C:1](CS(C)=O)([OH:2])[O:3]C
product: CC#C[C:1](CS(C)=O)=[O:2].C[OH:3]
bonds: broken C1-O3, O2-H4; formed O3-H4
barrier: 47 ± 1 kcal/mol
reaction energy: 13 ± 1 kcal/mol

reactant: CS(=O)C[C:1](O)(C#[C:4]C)[O:2][CH3:3]
product: CS(=O)C[C:1](O)=C=[CH:4]C.[O:2]=[CH2:3]
bonds: broken C1-O2, C3-H5; formed C4-H5
barrier: 49 ± 1 kcal/mol
reaction energy: 16 ± 1 kcal/mol

reactant: CC#CC(O)(CS([CH3:1])=[O:2])OC
product: CC#CC(O)(C[S+]([CH2-:1])[OH:2])OC
bonds: broken C1-H3; formed O2-H3
barrier: 52 ± 1 kcal/mol
reaction energy: 31 ± 1 kcal/mol

reactant: CC#CC(O)(OC)[CH2:1]S(C)=[O:2]
product: CC#CC(O)(OC)[CH-:1][S+](C)[OH:2]
bonds: broken C1-H3; formed O2-H3
barrier: 52 ± 1 kcal/mol
reaction energy: 29 ± 1 kcal/mol

reactant: CO[C:1](O)(C#[C:3]C)[CH2:2]S(C)=[O:4]
product: CO[C:1](O)=C=[C:3](C)[O:4][S+](C)[CH2-:2]
bonds: broken C1-C2; formed C3-O4
barrier: 66 ± 1 kcal/mol
reaction energy: 32 ± 1 kcal/mol